Loss of ammonia: 10 computed examples (gas phase, electronic energies; products apart; closed-shell steps only; machine-learned potential, ±0.6 kcal/mol)

(barrier, reaction energy; kcal/mol)
- C[C@H]1CCC(N)(N)C[C@@H]1P → C[C@H]1CCC(=N)C[C@@H]1P.N: 63, 13
- CCC(N)(ON)[SiH2]O → C/C=C(\N)O[SiH2]O.N: 35, -54
- C=C(CC(N)(N)O)OC → C=C(CC(N)=O)OC.N: 45, -5
- CCC(N)(O)C(C)(C)[SiH3] → CCC(=O)C(C)(C)[SiH3].N: 40, 4
- CC/C=N\C(C)(N)N → CC/C=N\C(C)=N.N: 54, 7
- NC1CCOCC1 → C1=CCOCC1.N: 76, 17
- C=C(F)[C@H](C(=O)SC)[C@@H](N)O → C=C(F)C(C=O)C(=O)SC.N: 47, 15
- CC1(C)CC1C(=N)N → CC1(C)CC1C#N.N: 69, 8
- C#C[C@H](F)[C@](C)(N)O → C#CC(F)C(C)=O.N: 44, 12
- CCC(=C=N)CCN → C=CC(=C=N)CC.N: 70, 11